Isomers, calculated energies in kcal/mol (gas phase, electronic energies; best shapes found; ±0.6 kcal/mol)

C[C@H]1C[C@@H](N)CC1=N < CC1=C(N)CC(N)C1 < C/C(N)=C(/C)CC=N < CC(C)=C(N)CC=N < C[C@H]1C[C@H]2C[C@]1(N)N2 < CC(=C=N)CC(C)N
0.0, 0.9, 14.5, 15.4, 17.6, 24.3

---

O=C1S[C@H]2OPON2[C@H]1Cl < O=CN1OPOC(=S)C1Cl < O=CC(Cl)N1OPOC1=S < O=C=C(Cl)N1OPOC1S
0.0, 7.7, 9.5, 36.0